Computed reactions, easiest found (electronic energies, gas phase; reactants and products apart; from a machine-learned potential, ±0.7 kcal/mol)

{
 "reactant": "C1=C2CON2C1.S=C(S)C1CC1",
 "reactions_kcal_mol": [
  {
   "product": "S=C(SC12CCN1OC2)C1CC1",
   "barrier": 26,
   "reaction_energy": -52,
   "type": "addition"
  }
 ]
}

* * *

{
 "reactant": "CN(N)CBr.N=C(F)C1=CC1",
 "reactions_kcal_mol": [
  {
   "product": "CN(CBr)[NH2+]C1C/C1=C(\\[NH-])F",
   "barrier": 24,
   "reaction_energy": 15,
   "type": "addition"
  }
 ]
}

* * *

{
 "reactant": "N=C1CS[C@@H](ON)[C@H]1O",
 "reactions_kcal_mol": [
  {
   "product": "NO[C@@H]1SC[C@H](N)C1=O",
   "barrier": 38,
   "reaction_energy": -3
  },
  {
   "product": "N=CCSC(C=O)ON",
   "barrier": 92,
   "reaction_energy": 16
  }
 ]
}

* * *

{
 "reactant": "CC(F)=C=C(F)C(N)=S",
 "reactions_kcal_mol": [
  {
   "product": "CC(F)=C=C(F)C(=N)S",
   "barrier": 42,
   "reaction_energy": 11,
   "type": "[1,3] hydrogen shift"
  },
  {
   "product": "C/C(F)=C\\C1(F)SC1=N",
   "barrier": 46,
   "reaction_energy": 2
  },
  {
   "product": "CC#C/C(F)=C(/N)SF",
   "barrier": 77,
   "reaction_energy": 23,
   "type": "[1,5] shift of a group"
  },
  {
   "product": "CC(F)=C=CF.N=C=S",
   "barrier": 83,
   "reaction_energy": 19
  }
 ]
}

* * *

{
 "reactant": "CC[C@@](F)(CC=O)[C@H](C)O",
 "reactions_kcal_mol": [
  {
   "product": "CC[C@@]1(F)C[C@@H](O)O[C@H]1C",
   "barrier": 38,
   "reaction_energy": -8
  },
  {
   "product": "CC/C(=C\\C=O)C(C)O.F",
   "barrier": 53,
   "reaction_energy": 14,
   "type": "loss of hydrogen fluoride"
  },
  {
   "product": "CC/C(CC=O)=C(\\C)O.F",
   "barrier": 58,
   "reaction_energy": 10,
   "type": "loss of hydrogen fluoride"
  },
  {
   "product": "C=CC(F)(CC)CC=O.O",
   "barrier": 74,
   "reaction_energy": 16,
   "type": "loss of water"
  },
  {
   "product": "CC=O.CCC(F)CC=O",
   "barrier": 96,
   "reaction_energy": 17,
   "type": "loss of acetaldehyde"
  },
  {
   "product": "C.CCC(F)(C=O)CC=O",
   "barrier": 97,
   "reaction_energy": 15,
   "type": "loss of methane"
  },
  {
   "product": "C[C@H](O)[C@@](C)(F)CCC=O",
   "barrier": 102,
   "reaction_energy": -1
  }
 ]
}

* * *

{
 "reactant": "NC/C=C/[C@@](N)(F)[C@@H](N)O",
 "reactions_kcal_mol": [
  {
   "product": "F.NCC=C=C(N)C(N)O",
   "barrier": 38,
   "reaction_energy": 32,
   "type": "loss of hydrogen fluoride"
  },
  {
   "product": "F.N=C(/C=C/CN)C(N)O",
   "barrier": 39,
   "reaction_energy": 16,
   "type": "loss of hydrogen fluoride"
  },
  {
   "product": "N.NC/C=C/C(N)(F)C=O",
   "barrier": 48,
   "reaction_energy": 17,
   "type": "loss of ammonia"
  },
  {
   "product": "NC=O.NCC/C=C(\\N)F",
   "barrier": 52,
   "reaction_energy": 5
  },
  {
   "product": "NC/C=C/C(N)F.NC=O",
   "barrier": 81,
   "reaction_energy": 6
  }
 ]
}